Substituent effects on [R]CN=C=S with bromide (substitution at carbon), calculated (gas phase, electronic energies; relative to the pair in contact; products in contact; lowest routes found)

R = cyclopropyl: S=C=NCC1CC1.[Br-] → BrCC1CC1.N#C[S-]

barrier, reaction energy (kcal/mol)
R = trifluoromethyl, 32.2 ± 0.7, 4.4 ± 0.8
R = cyclopropyl, 29.5 ± 0.6, 7.7 ± 0.7
R = propynyl, 21.7 ± 0.6, 3.6 ± 0.7
R = H, 23.3 ± 0.4, 7.1 ± 0.5
R = oxiranyl, 28.3 ± 0.6, 9.8 ± 0.7
R = mercapto, 30.5 ± 0.5, 7.1 ± 0.5
R = methylsulfonyl, 36.8 ± 0.6, 14.0 ± 0.9
R = acetoxy, 23.3 ± 0.7, 4.6 ± 0.7
R = tert-butyl, 34.0 ± 0.6, 7.3 ± 0.8
R = allyl, 26.8 ± 0.6, 6.4 ± 0.7
R = carboxy, 22.3 ± 0.6, 6.3 ± 0.7
R = isopropyl, 28.3 ± 0.6, 6.1 ± 0.7
R = ethynyl, 23.2 ± 0.5, 3.4 ± 0.6
R = 4-fluorophenyl, 24.6 ± 0.8, 5.8 ± 0.9
R = carboxymethyl, 28.1 ± 0.6, 7.5 ± 0.8
R = isopropenyl, 22.6 ± 0.6, 5.3 ± 0.7
R = formyl, 25.0 ± 0.5, 9.3 ± 0.7
R = methoxy, 17.2 ± 0.5, 4.4 ± 0.6
R = methyl, 26.6 ± 0.4, 6.0 ± 0.5
R = methoxymethyl, 29.5 ± 0.6, 6.8 ± 0.7